Easiest reactions found, calculated (gas phase, no zero-point energy; reactants and products apart; from a machine-learned potential, ±0.6 kcal/mol)

CC1OC(O)=C=CC1(C)C

| product | reaction energy (kcal/mol) | barrier (kcal/mol) | kind |
|---|---|---|---|
| CC1OC(=O)C=CC1(C)C | -58 | 15 | [1,3] hydrogen shift |
| C#CC(=O)O.CC=C(C)C | -4 | 32 | retro-[4+2] cycloaddition |
| CC(O)C(C)(C)C=C=C=O | -10 | 45 |  |
| CC(C)=CC#CO.CC=O | 16 | 47 | retro-[4+2] cycloaddition |

CCCOC/N=C(\C)C(C)C

| product | reaction energy (kcal/mol) | barrier (kcal/mol) | kind |
|---|---|---|---|
| C=NC(C)C(C)C.CCC=O | 10 | 50 |  |
| C=NC(=C)C(C)C.CCCO | 21 | 56 |  |

C=C(PC)SC.CCC(=N)S

| product | reaction energy (kcal/mol) | barrier (kcal/mol) | kind |
|---|---|---|---|
| CCC(N)(S)C/C(=P/C)SC | -16 | 25 | addition |
| CCC(=S)NCC(PC)SC | -29 | 29 | addition |